Computed reactions and their energies (gas phase, electronic energies; products apart; ±0.6 kcal/mol)

reaction, reaction energy (kcal/mol)
C#CN(/C=C/C)CN -> C=C=N/C=C/C.C=N | +7.0
C#CN(/C=C/C)CN -> C#C/N=C/CC.C=N | +18.4
C#CN(/C=C/C)CN -> C#CN/C=C/C.C=N | +21.9